Addition, calculated (electronic energies, gas phase; relative to separate molecules; closed-shell steps only; from a machine-learned potential)

barrier, reaction energy in kcal/mol
- C=CO.N#CCc1ccccc1 → N#CC[C@H]1C=CC=C[C@@H]1CC=O: 46.0 ± 0.9, 1.6 ± 0.8
- C/N=C\C(=O)O.FC(=S)C(=S)S → CN(CC(=O)O)SC(=S)C(F)=S: 13.9 ± 0.9, -15.0 ± 0.8
- N.N#Cc1ccc(F)cc1 → N=C=C1C=CC(F)=CC1N: 69.1 ± 0.8, 40.9 ± 0.7
- CC(C)(C)C#N.F → CC(C)(C)/C=N/F: 90.1 ± 0.5, 44.4 ± 0.5
- C#N.CC(=O)CC#N → C=NO/C(C)=C/C#N: 60.5 ± 0.6, 31.6 ± 0.6
- N#COc1ccccc1.[SiH4] → N#COC1([SiH3])C=CCC=C1: 49.6 ± 0.7, 5.5 ± 0.7
- C=CO.N#CCN → CC(O)N=C=CN: 41.1 ± 0.5, 6.1 ± 0.5
- C=COC.N#C[SiH3] → COCCN=C=[SiH2]: 54.7 ± 0.5, 26.1 ± 0.5
- N#CCc1ccccc1.S → N#CCC1=CC(S)CC=C1: 58.5 ± 0.7, 12.3 ± 0.7
- FC1=NCNO1.N#CSB1SS1 → N=C(SB1SS1)C1(F)N=CNO1: 46.2 ± 0.8, -19.2 ± 0.8
- CBC.N#Cc1ccco1 → CB(C)[O+]1CC=C[C-]1C#N: 40.5 ± 0.7, 20.1 ± 0.7
- N#CO.c1cc[nH]c1 → N=C(O)C1C=CN=C1: 43.4 ± 0.6, -11.0 ± 0.6
- C#CCC#N.CN(C)C → C=C(CC#N)CN(C)C: 55.3 ± 0.7, -43.1 ± 0.6
- C=CO.CCC#N → C=COC(=N)CC: 51.5 ± 0.5, -7.1 ± 0.5
- C#CC#N.CN(C)C → C=C(C#N)CN(C)C: 48.5 ± 0.6, -41.4 ± 0.6
- C[Si](C)(C)C#N.S → C[Si](C)(C)C(=N)S: 46.7 ± 0.5, 4.9 ± 0.5
- N#CCN.c1cc[nH]c1 → N=C(CN)C1C=CN=C1: 49.1 ± 0.6, 8.8 ± 0.6
- CCC#N.c1cc[nH]c1 → CCC(=N)C1C=CN=C1: 48.0 ± 0.6, 11.7 ± 0.6
- C=CC(=C)OC.CSC#N → C=C(CCCSC#N)OC: 84.2 ± 0.7, -23.6 ± 0.7
- CCO.N#C[SiH3] → CCOC(=N)[SiH3]: 56.0 ± 0.4, -2.9 ± 0.4
- N#CB(O)O.O → N=C(O)B(O)O: 57.6 ± 0.4, -4.2 ± 0.4
- F.N#Cc1ccccc1 → N#CC1=CC=CCC1F: 64.7 ± 0.6, 20.8 ± 0.6
- C1=CCC=C1.N#Cc1ccncc1 → N#CC1=CCN=CC1C1=CC=CC1: 48.8 ± 0.9, 4.8 ± 0.9
- C=CCC#N.Oc1ccccc1 → C=C[C@H](C#N)[C@]1(O)C=CC=CC1: 56.8 ± 2.2, 12.6 ± 0.8
- C=CN(C)C.N#CCO → CN(C)CCOCC#N: 60.3 ± 0.6, -10.4 ± 0.6